Calculated reaction path (electronic energies, gas phase; machine-learned potential, ±2 kJ/mol)

C=C=C=C1CC1=N → C=CC#CCC#N

Reactant (Å):
C 0.645 1.573 -2.791
C 0.390 0.982 -1.638
C 0.147 0.421 -0.530
C -0.105 -0.173 0.608
C -0.332 -0.033 2.099
C -0.366 -1.335 1.393
N -0.532 -2.579 1.538
H 0.775 2.645 -2.848
H 0.727 1.001 -3.703
H 0.528 0.199 2.718
H -1.269 0.404 2.425
H -0.439 -3.049 0.638

Transition state (Å), 119 kJ/mol above it:
C 0.484 0.268 -2.729
C 0.266 0.212 -1.422
C 0.149 0.839 -0.265
C -0.051 0.869 0.987
C -0.330 0.316 2.331
C -0.299 -0.767 1.398
N -0.296 -1.766 0.693
H 0.671 1.207 -3.235
H 0.483 -0.629 -3.333
H 0.484 0.375 3.046
H -1.293 0.572 2.758
H -0.096 -1.442 -0.318

Product (Å), at -217 kJ/mol:
C 0.577 1.462 -2.464
C 0.354 0.261 -1.920
C 0.105 0.060 -0.530
C -0.107 -0.145 0.641
C -0.364 -0.369 2.062
C -0.575 -1.787 2.374
N -0.740 -2.899 2.634
H 0.580 2.360 -1.864
H 0.759 1.557 -3.523
H 0.474 -0.007 2.659
H -1.246 0.186 2.379
H 0.355 -0.626 -2.539

Bond lengths, start to saddle to product (Å; atoms in order): C4–C6 1.43, 1.70, 2.43; N7–H12 1.02, 1.08, 5.76; C2–H12 4.70, 2.02, 1.08